Calculated reactions (electronic energies, gas phase; from a machine-learned potential, ±0.6 kcal/mol)

O=C(CCl)CCC[SiH3]
1. ClCC1CCC[SiH2]O1; activation energy 38 kcal/mol
2. C=C(O)CCl.C=C[SiH3]; activation energy 57 kcal/mol
3. O/C(=C/Cl)CCC[SiH3]; activation energy 66 kcal/mol  ([1,3] hydrogen shift)
4. O/C(=C/CC[SiH3])CCl; activation energy 72 kcal/mol  ([1,3] hydrogen shift)
5. CC(=O)CCC[SiH2]Cl; activation energy 74 kcal/mol
6. O/C(=C\CC[SiH3])CCl; activation energy 77 kcal/mol  ([1,3] hydrogen shift)
7. CCl.O=C1CCC[SiH2]1; activation energy 80 kcal/mol  (loss of chloromethane)